Calculated relative energies of isomers, kcal/mol (gas phase, electronic energies; best shapes found)

isomer,energy
C=C/C=C1/CC=C1C,0.0
C=C/C(C)=C1\C=CC1,1.7 ± 0.3
C=CC=C=C(C)C=C,5.1 ± 0.3
C=CC#C/C=C\CC,6.3 ± 0.3
CC1=C2C=CCCC12,14.4 ± 0.3
C=C=CC1=C(C)C1C,34.8 ± 0.3
C=C=C(C)C1=CC1C,36.9 ± 0.3

---

isomer,energy
C#CC1=C(C=C=O)C(=O)CN1,0.0
O=C1C=C=C2NCC(=O)C2=C1,11.2 ± 2.1
C#CC1=NCC(O)=C1C=C=O,12.4 ± 0.8
C=C=C1NCC(=O)C1=C=C=O,26.1 ± 0.8

---

isomer,energy
CCC1=NCOCC1O,0.0
CCC1=CCOCN1O,38.7 ± 0.6
CCC12CCOCN1O2,40.6 ± 0.6

---

isomer,energy
CC1CSCP1OCF,0.0
C=C(C)P(CS)OCF,18.9 ± 0.6
C=C(C)[PH]1(OCF)CS1,35.0 ± 0.6

---

isomer,energy
C=CCC(=O)C(N)=C=NC,0.0
CN=C=C(N)C(=O)C1CC1,2.7 ± 0.7
C/N=C/[C@@]1(N)C(=O)[C@@H]2C[C@@H]21,4.3 ± 0.7
C=N/[C-]=C(\[NH3+])C(=O)C1CC1,41.1 ± 0.7
C/N=C1/C(=N)C1(O)C1CC1,47.0 ± 0.7
C/N=C1\C(=N)C1(O)C1CC1,47.2 ± 0.7

---

isomer,energy
OC1BNC1,0.0
OC12[BH2-][NH+]1C2,29.3 ± 0.4
BNC[C]O,38.0 ± 0.4